Addition, calculated (electronic energies, gas phase; relative to separate molecules; closed-shell steps only)

(barrier, reaction energy; kcal/mol)
NNSCS.OC1OC1=C=S | OC1O/C1=C(/[S-])[NH2+]NSCS | -1.3 ± 0.8 | -17.5 ± 0.8
C#CC(Cl)=C=O.N=C(S)C(N)Cl | C#C/C(Cl)=C([O-])\[NH+]=C(\S)C(N)Cl | 0.3 ± 0.8 | -10.1 ± 0.8
C=C(N)CO.FCCN=S | N=C(CO)CSNCCF | 8.6 ± 0.7 | -36.7 ± 0.7
C=CONC=O.CC(S)C#CS | C[C@H](ONC=O)C(=C=S)[C@@H](C)S | 15.5 ± 0.8 | -42.4 ± 0.8
CC(C=O)SCl.[SiH3][SiH]1C=C1 | CC(CO[Si]1([SiH3])C=C1)SCl | 22.5 ± 0.7 | -47.6 ± 0.7
NC/N=C1/CO1.O=C1CC(=S)S1 | N/C=N/[C@@]1(S[C@@H]2CC(=O)S2)CO1 | 24.0 ± 0.8 | -32.8 ± 0.8
CCC#CC#N.CN1O[SiH]1N | CCC=C=C=N[Si]1(N)ON1C | 35.4 ± 0.8 | -21.9 ± 0.8
NC1=CONC1.NCOCN1C=CO1 | N=C1CNO[C@@H]1[C@@H]1CON1COCN | 36.4 ± 1.0 | -33.0 ± 1.0
C/C=N\C1NO1.O=C(O)CCF | C/C=N\C1ON1C(O)(O)CCF | 39.6 ± 0.8 | -2.5 ± 0.8
C=C([SiH3])C=N.C=C/C=C1/CS1 | CC(/C=C1/CS1)CC(=[SiH2])C=N | 39.8 ± 0.8 | -4.0 ± 0.8
C=C=C(S)CC.COC(N)=S | CC/C(S)=C/CSC(=N)OC | 40.6 ± 0.8 | -23.9 ± 0.8
C=C1CC1CC.CP(S)CC=S | CC[C@@H]1C[C@@]1(C)SP(C)CC=S | 44.1 ± 2.2 | -35.6 ± 0.8
Nc1on(F)osc1N.O=C(F)CF | N=C1SON(F)O[C@@]1(N)O[C@@H](F)CF | 48.4 ± 1.0 | -1.5 ± 1.0
CCC1=CSS1.OC1CC=N1 | CC[C@@H]1SS[C@H]1O[C@H]1CC=N1 | 52.4 ± 0.8 | -13.2 ± 0.8
BC(=C=O)OC.CCc1nc(=O)os1 | CCC1N=C(OBC(=C=O)OC)OS1 | 59.4 ± 1.0 | -28.3 ± 1.0